Calculated reactions (gas phase, electronic energies; relative to separate molecules; closed-shell steps only; from a machine-learned potential, ±3 kJ/mol)

Reactions of COB1CC1Cl.OC(Br)=C=S
- C=CCl.COB1S/C1=C(/O)Br: barrier -1 kJ/mol
- COB(OC(Br)=C=S)C(C)Cl: barrier 46 kJ/mol
- COB(CCCl)OC(Br)=C=S: barrier 48 kJ/mol

* * *

Reactions of C=NC(=O)F.CBC(C)Cl
- C=N/C(F)=[O+]\C(C)[BH-](C)Cl: barrier 62 kJ/mol
- C=NC(=O)C(C)Cl.CBF: barrier 154 kJ/mol
- CBC(Cl)CC/N=C(\O)F: barrier 196 kJ/mol  (addition)

* * *

Reactions of C#CCCC(N)C(C)(N)N
- C=C(N)C(C)(N)N.C=C=C: barrier 225 kJ/mol
- C#CCCC(N)C(C)=N.N: barrier 250 kJ/mol  (loss of ammonia)
- C#CCC[C-](N)C(C)(N)[NH3+]: barrier 299 kJ/mol  ([1,3] hydrogen shift)
- C#CCCC(N)C(=C)N.N: barrier 304 kJ/mol  (loss of ammonia)
- CC(N)(N)C1CCC=CN1: barrier 350 kJ/mol
- C#CCCCN.CC(=N)N: barrier 392 kJ/mol

* * *

Reactions of C[C@H](F)[Si@]1(C)NC=CO1
- C[C@H](F)[Si@]1(C)N[C]CO1: barrier 242 kJ/mol  ([1,2] hydrogen shift)
- C[C@H](F)[Si@]1(C)NC[C]O1: barrier 270 kJ/mol  ([1,2] hydrogen shift)
- C[C@H](F)[Si@@H](C)/N=C\C=O: barrier 342 kJ/mol

* * *

Reactions of NC(=C=S)[SiH2]CC=O
- OC1C[SiH2]C(=C=S)N1: barrier 163 kJ/mol
- N=C1[SiH2]CC(O)C1=S: barrier 180 kJ/mol
- N=C1[SiH2]CCOC1=S: barrier 259 kJ/mol
- O[C@H]1C[SiH2][C@]12NC2=S: barrier 285 kJ/mol
- O=CC[SiH2]C1=C(S)N1: barrier 334 kJ/mol

* * *

Reactions of CCC(=O)C(=O)C(=O)CN
- CCC1(O)NCC(=O)C1=O: barrier 154 kJ/mol
- C=N.CCC(=O)C(O)=C=O: barrier 195 kJ/mol
- C/C=C1\OC(O)(CN)C1=O: barrier 235 kJ/mol